Addition: 6 computed examples (electronic energies, gas phase; relative to separate molecules; closed-shell steps only; machine-learned potential, ±0.8 kcal/mol)

(barrier, reaction energy; kcal/mol)
N/C=C(/N)CCl.O=C=C(F)NO>>N/C(=C\Cl)C(N)O/C=C(\F)NO  28.7  -28.1
C=C=C(N)ON.C=CN(C)C=S>>C=C=C(N)ONCCN(C)C=S  52.1  -17.5
BrC1=NOO1.O/C=C/Br>>O=C[C@H](Br)[C@@]1(Br)NOO1  23.0  -18.5
C=C(S)[SiH2]C.C=CC(O)C=C>>C=CC(O)CCSC(=C)[SiH2]C  57.3  -25.6
C=NCC[SiH3].CC/N=C(/C)S>>CCNC(C)(S)C/N=C/C[SiH3]  38.0  -17.4
COC#CBr.COCN=C=O>>CO/C=N\C(=O)/C(Br)=C/OC  31.6  -52.6